Calculated reactions, lowest barriers found (gas phase, electronic energies; relative to the pair in contact; machine-learned potential, ±0.7 kcal/mol)

Start: C=[NH2+].FC(F)C1=CC1
→ C[NH2+]C1(C(F)F)C=C1: activation energy 20 kcal/mol, ΔE = -22 kcal/mol  (addition)
→ [NH2+]=CC1(C(F)F)CC1: activation energy 23 kcal/mol, ΔE = -56 kcal/mol  (addition)

* * *

Start: Fc1ccc(C2=CC2)cc1.[Cl-]
→ C=C([CH-]Cl)c1ccc(F)cc1: activation energy 34 kcal/mol, ΔE = 10 kcal/mol
→ C=C[C-](Cl)c1ccc(F)cc1: activation energy 40 kcal/mol, ΔE = -2 kcal/mol